Computed activation energies (electronic energies, gas phase; from a machine-learned potential, ±3 kJ/mol)

reaction, barrier (kJ/mol)
CC1=C=C(F)CNC1=O >> CC1=C2[C@H](F)[C@H]2NC1=O  191
CC1=C=C(F)CNC1=O >> CC1=C=C(F)CN=C1O  192
CC1=C=C(F)CNC1=O >> C=N.CC(=C=O)C#CF  273
CC1=C=C(F)CNC1=O >> CC#CC(F)CN=C=O  342